Loss of acetone: 5 computed examples (gas phase, no zero-point energy; products apart; closed-shell steps only)

barrier, reaction energy in kcal/mol
- CC(C)(O)C=C=CSN → C#CCSN.CC(C)=O: 45.6 ± 0.6, +15.5 ± 0.6
- CC(C)(O)C1CO1 → C1CO1.CC(C)=O: 94.9 ± 0.3, +16.1 ± 0.3
- C=C(C)OC1(C)CCS1 → CC(C)=O.CC1=CCS1: 42.4 ± 0.6, +3.3 ± 0.6
- C=C(C)OC1(C)CCS1 → C=C1CCS1.CC(C)=O: 42.4 ± 0.7, +4.0 ± 0.6
- CC(C)(O)C=C=CSN → C=C=CSN.CC(C)=O: 82.2 ± 0.6, +12.9 ± 0.6